Calculated reaction path (gas phase, electronic energies; machine-learned potential, ±0.6 kcal/mol)

C=C(N)C(S)SCBr → C[C@@]1(N)S[C@H]1SCBr

16
reactant, positions in Å
C 0.648 -0.298 1.546
C -0.295 0.365 0.872
N -1.537 0.734 1.406
C -0.169 0.759 -0.578
S 0.025 2.567 -0.722
S 1.150 -0.022 -1.539
C 0.430 -1.602 -1.933
Br 0.704 -3.071 -0.666
H 0.512 -0.529 2.593
H 1.535 -0.655 1.052
H -1.581 0.629 2.408
H -1.812 1.669 1.138
H -1.115 0.553 -1.083
H 1.033 2.649 0.156
H -0.643 -1.518 -2.064
H 0.895 -1.939 -2.853

16
transition state, 30.0 kcal/mol above the reactant
C 1.011 0.538 1.526
C -0.160 0.385 0.776
N -1.339 0.070 1.276
C -0.122 0.935 -0.628
S 0.553 2.614 -0.448
S 0.980 0.009 -1.733
C 0.060 -1.489 -2.001
Br 0.080 -2.791 -0.523
H 0.963 0.369 2.593
H 1.927 0.235 1.036
H -1.425 -0.277 2.215
H -2.179 0.227 0.747
H -1.122 0.942 -1.069
H 1.038 1.821 1.005
H -0.990 -1.291 -2.192
H 0.504 -2.007 -2.845

16
product, -6.1 kcal/mol relative to the reactant
C 1.072 0.390 1.365
C -0.152 0.864 0.638
N -1.334 0.744 1.403
C -0.305 0.707 -0.823
S 0.103 2.422 -0.413
S 0.905 -0.115 -1.839
C 0.135 -1.713 -1.987
Br 0.135 -2.797 -0.358
H 0.928 -0.646 1.669
H 1.952 0.461 0.734
H -1.223 1.150 2.321
H -2.127 1.177 0.952
H -1.321 0.551 -1.176
H 1.228 1.001 2.254
H -0.906 -1.628 -2.278
H 0.692 -2.277 -2.728

Changing bonds at start, saddle and product (Å; atoms numbered as listed): S5–H14 1.34, 1.72, 3.23; C1–H14 3.28, 1.38, 1.09; C2–S5 2.74, 2.64, 1.90


CC1(CBr)C=C(O)N1 → C/C(=C/C(=N)O)CBr (ring opening)

16
reactant, positions in Å
C -0.425 -1.712 -0.311
C 0.085 -0.298 -0.151
C 1.369 -0.019 -0.900
Br 1.112 -0.140 -2.826
C -0.939 0.824 -0.218
C -0.635 1.117 1.057
O -0.963 1.997 2.012
N 0.272 0.068 1.316
H -1.273 -1.864 0.353
H -0.739 -1.887 -1.338
H 0.352 -2.433 -0.057
H 2.147 -0.742 -0.662
H 1.711 0.994 -0.712
H -1.677 1.121 -0.939
H -1.597 2.622 1.651
H 1.209 0.366 1.574

16
transition state, 25.3 kcal/mol above the reactant
C -0.520 -1.768 -0.585
C -0.032 -0.377 -0.342
C 1.375 -0.078 -0.735
Br 1.479 -0.185 -2.704
C -0.975 0.685 -0.139
C -0.520 1.143 1.078
O -0.792 2.272 1.764
N 0.326 0.230 1.583
H -0.873 -2.170 0.364
H -1.371 -1.738 -1.266
H 0.245 -2.423 -0.998
H 2.086 -0.817 -0.381
H 1.676 0.930 -0.488
H -1.953 0.770 -0.586
H -1.242 2.886 1.178
H 1.097 0.656 2.108

16
product, -22.1 kcal/mol relative to the reactant
C -0.902 -1.656 -1.034
C -0.100 -0.625 -0.300
C 1.370 -0.866 -0.245
Br 2.161 -0.517 -2.004
C -0.699 0.433 0.268
C -0.073 1.546 1.007
O -0.865 2.650 1.142
N 1.092 1.520 1.505
H -0.791 -2.628 -0.549
H -1.958 -1.401 -1.063
H -0.536 -1.760 -2.055
H 1.589 -1.911 -0.044
H 1.878 -0.209 0.447
H -1.777 0.501 0.168
H -1.683 2.528 0.654
H 1.294 2.411 1.953

Bond lengths, start to saddle to product (Å; atoms in order): C2–N8 1.52, 2.05, 3.05